Calculated barriers for different R in [R]CBr with cyclopentadiene (addition) (electronic energies, gas phase; relative to separate molecules; closed-shell steps only; lowest routes found; machine-learned potential, ±0.6 kcal/mol)

R = fluoromethyl: C1=CCC=C1.FCCBr → FC[C@@H](Br)[C@@H]1C=CCC1

barrier, kcal/mol
C1=CCC=C1.CCBr → C[C@@H](Br)[C@@H]1C=CCC1: 54.1
C1=CCC=C1.SCBr → S[C@@H](Br)[C@@H]1C=CCC1: 49.0
C1=CCC=C1.FCCBr → FC[C@@H](Br)[C@@H]1C=CCC1: 51.0
C1=CCC=C1.ClCCBr → ClC[C@@H](Br)[C@@H]1C=CCC1: 53.0
C1=CCC=C1.CBr → BrCC1C=CCC1: 55.9